Calculated reactions, lowest barriers found (gas phase, no zero-point energy; products apart; from a machine-learned potential)

Reactant: BC(=C=C(C)C)C(=C)C=C
Product: BC1=C(C(=C)C)C1(C)C=C
Reaction energy: 0.56 ± 0.03 eV
Barrier: 2.28 ± 0.03 eV

Reactant: BC(=C=C(C)C)C(=C)C=C
Product: CC(C)=C=C1BCC=C1C
Reaction energy: -1.30 ± 0.03 eV
Barrier: 2.98 ± 0.03 eV

Reactant: BC(=C=C(C)C)C(=C)C=C
Product: BC#CC(C)C.C#CC=C
Reaction energy: 1.59 ± 0.03 eV
Barrier: 3.16 ± 0.03 eV

---

Reactant: C[C@]1(O)[C@@H]2N=C[C@@]21N
Product: CC1(O)C=NC=C1N
Reaction energy: -1.89 ± 0.02 eV
Barrier: 0.86 ± 0.09 eV

Reactant: C[C@]1(O)[C@@H]2N=C[C@@]21N
Product: C=C(O)C1NC=C1N
Reaction energy: -0.72 ± 0.03 eV
Barrier: 1.59 ± 0.02 eV

Reactant: C[C@]1(O)[C@@H]2N=C[C@@]21N
Product: C=C(O)C1(N)C=NC1
Reaction energy: -0.78 ± 0.03 eV
Barrier: 2.15 ± 0.02 eV

Reactant: C[C@]1(O)[C@@H]2N=C[C@@]21N
Product: C/C(O)=C1\NC=C1N
Reaction energy: -0.60 ± 0.03 eV
Barrier: 2.24 ± 0.03 eV

Reactant: C[C@]1(O)[C@@H]2N=C[C@@]21N
Product: CC(=O)C1(N)C=NC1
Reaction energy: -1.24 ± 0.03 eV
Barrier: 2.61 ± 0.02 eV

---

Reactant: NC1CB1C1=CCPC1
Product: C=C(N)BC1=CCPC1
Reaction energy: -0.89 ± 0.03 eV
Barrier: 0.75 ± 0.03 eV

Reactant: NC1CB1C1=CCPC1
Product: N=CCBC1=CCPC1
Reaction energy: -0.75 ± 0.03 eV
Barrier: 1.45 ± 0.03 eV

Reactant: NC1CB1C1=CCPC1
Product: C1=CB1C1=CCPC1.N
Reaction energy: 0.04 ± 0.03 eV
Barrier: 2.01 ± 0.03 eV

---

Reactant: C#CN1CNC(F)OC1
Product: C#CN1CN=COC1.F
Reaction energy: 0.47 ± 0.03 eV
Barrier: 1.63 ± 0.03 eV

Reactant: C#CN1CNC(F)OC1
Product: C=C=NCOC(F)N=C
Reaction energy: 0.10 ± 0.03 eV
Barrier: 2.11 ± 0.03 eV

Reactant: C#CN1CNC(F)OC1
Product: C#CNCOC(F)N=C
Reaction energy: 0.78 ± 0.03 eV
Barrier: 2.84 ± 0.03 eV

Reactant: C#CN1CNC(F)OC1
Product: C#CN(CO)C/N=C/F
Reaction energy: 0.62 ± 0.03 eV
Barrier: 2.87 ± 0.03 eV

---

Reactant: BN1CC(C)=C(Cl)N1ON
Product: BN1CC(C)([NH2+][O-])C(Cl)=N1
Reaction energy: -0.85 ± 0.03 eV
Barrier: 0.29 ± 0.03 eV

Reactant: BN1CC(C)=C(Cl)N1ON
Product: BN1CC(C)=C(Cl)[N+]1(N)[O-]
Reaction energy: 0.05 ± 0.03 eV
Barrier: 1.24 ± 0.09 eV

---

Reactant: CN[C@]1(O)C[C@H](O)O1
Product: CNC(=O)CC(O)O
Reaction energy: -1.28 ± 0.02 eV
Barrier: 0.73 ± 0.02 eV

Reactant: CN[C@]1(O)C[C@H](O)O1
Product: CN.O=C1CC(O)O1
Reaction energy: 0.14 ± 0.02 eV
Barrier: 1.56 ± 0.03 eV

Reactant: CN[C@]1(O)C[C@H](O)O1
Product: CNC(O)(O)CC=O
Reaction energy: -0.39 ± 0.02 eV
Barrier: 1.94 ± 0.02 eV

Reactant: CN[C@]1(O)C[C@H](O)O1
Product: C/N=C1/CC(O)O1.O
Reaction energy: 0.46 ± 0.02 eV
Barrier: 2.19 ± 0.02 eV

Reactant: CN[C@]1(O)C[C@H](O)O1
Product: C=CO.CNC(=O)O
Reaction energy: -0.49 ± 0.02 eV
Barrier: 2.30 ± 0.03 eV

---

Reactant: C=C(N)O/C=C/C
Product: C=C=N.CCC=O
Reaction energy: 0.66 ± 0.02 eV
Barrier: 2.29 ± 0.02 eV

Reactant: C=C(N)O/C=C/C
Product: C#CC.CC(N)=O
Reaction energy: 0.12 ± 0.02 eV
Barrier: 2.30 ± 0.02 eV

Reactant: C=C(N)O/C=C/C
Product: C/C=C/OC(C)=N
Reaction energy: -0.51 ± 0.02 eV
Barrier: 2.55 ± 0.02 eV

Reactant: C=C(N)O/C=C/C
Product: C/C=C/O.C=C=N
Reaction energy: 1.03 ± 0.02 eV
Barrier: 2.74 ± 0.02 eV

Reactant: C=C(N)O/C=C/C
Product: C#CN.CCC=O
Reaction energy: 1.27 ± 0.02 eV
Barrier: 2.75 ± 0.02 eV

---

Reactant: O[C@H]1N[C@H]2P(F)O[C@@]12F
Product: O=C(F)C(O)N/C=P\F
Reaction energy: -0.15 ± 0.03 eV
Barrier: 1.88 ± 0.09 eV

Reactant: O[C@H]1N[C@H]2P(F)O[C@@]12F
Product: N[C@H]1P(F)O[C@@]1(F)C=O
Reaction energy: -0.44 ± 0.03 eV
Barrier: 1.91 ± 0.03 eV

Reactant: O[C@H]1N[C@H]2P(F)O[C@@]12F
Product: O[C@]1(F)[C@H]2N[C@@H]1OP2F
Reaction energy: -0.20 ± 0.03 eV
Barrier: 1.93 ± 0.03 eV

Reactant: O[C@H]1N[C@H]2P(F)O[C@@]12F
Product: O=C(F)C(O)N/C=P/F
Reaction energy: -0.02 ± 0.03 eV
Barrier: 2.07 ± 0.03 eV

Reactant: O[C@H]1N[C@H]2P(F)O[C@@]12F
Product: O[C@H]1N=C[C@@]1(F)OPF
Reaction energy: 0.49 ± 0.03 eV
Barrier: 2.18 ± 0.03 eV

Reactant: O[C@H]1N[C@H]2P(F)O[C@@]12F
Product: O=C1[C@@H](O)N[C@H]1P(F)F
Reaction energy: -0.65 ± 0.03 eV
Barrier: 3.55 ± 0.04 eV